Calculated relative energies of isomers, kcal/mol (gas phase, no zero-point energy; best shapes found; from a machine-learned potential, ±0.4 kcal/mol)

isomer,energy
CP1CCC(=O)C1,0.0
CCP(C)C=C=O,17.1
CC/P=C\C(C)=O,22.2

isomer,energy
O=C1C=C1C1=CCC=C1,0.0
C#C/C(C=C)=C\C=C=O,7.1
C#C/C(C=C)=C/C=C=O,9.4
C#CC(C=C)C1=CC1=O,42.8
C#C/C=C1C=C/1OC=C,63.6